Calculated reaction energies (electronic energies, gas phase; ±0.5 kcal/mol)

# C=C(C)C[C@@]1(C=O)C[C@@H]1C
* C=C1C[C@H](O)[C@]2(C1)C[C@@H]2C, ΔE = -2.6 kcal/mol
* CC1=C[C@]2(C[C@@H]2C)[C@@H](O)C1, ΔE = -6.4 kcal/mol
* CC1=C[C@@]2(COC1)C[C@@H]2C, ΔE = 0.8 kcal/mol

---

# S=C1OC=C2CC12
* C=C(C=O)C=C=S, ΔE = -36.2 kcal/mol
* [O-]/C=C1/CC1C#[S+], ΔE = 21.3 kcal/mol
* S=C1CC=C=CO1, ΔE = -1.5 kcal/mol
* SC1=C2CC2=CO1, ΔE = 16.6 kcal/mol